Computed reactions, easiest found (gas phase, no zero-point energy; reactants and products apart; closed-shell steps only; machine-learned potential)

Reactions of C#CC(C)(O)Br.O=C1N/C1=C\F
  C=C([C@H](F)C1=NC1=O)[C@@](C)(O)Br   activation energy 23.9 ± 0.8 kcal/mol, ΔE -49.1 ± 0.8 kcal/mol
  C[C@](O)(Br)/C=C/[C@H](F)C1=NC1=O   activation energy 26.8 ± 0.8 kcal/mol, ΔE -50.8 ± 0.8 kcal/mol

---

Reactions of C1N[C@H]2S[C@@H]12.FC(=S)C1=CN1
  FC(=S)C1([NH+]2CC3SC32)[CH-]N1   activation energy 13.2 ± 0.8 kcal/mol, ΔE 2.2 ± 0.8 kcal/mol
  FC(=S)C1(SC2=CNC2)CN1   activation energy 16.9 ± 0.8 kcal/mol, ΔE -59.4 ± 0.8 kcal/mol

---

Reactions of CC[C@]1(OC)C[C@H]1O
  CCC(C)(C=O)OC   activation energy 62.8 ± 0.3 kcal/mol, ΔE -18.2 ± 0.3 kcal/mol
  C=C(O)C(CC)OC   activation energy 70.8 ± 0.4 kcal/mol, ΔE -14.1 ± 0.3 kcal/mol
  CCC1(OC)C=C1.O   activation energy 75.2 ± 0.3 kcal/mol, ΔE 34.8 ± 0.3 kcal/mol
  C/C=C1\CC1O.CO   activation energy 77.1 ± 0.3 kcal/mol, ΔE 28.6 ± 0.3 kcal/mol

---

Reactions of C=C(C#CC)C(N)O
  C=C(C#CC)C=O.N   activation energy 39.6 ± 0.6 kcal/mol, ΔE 9.2 ± 0.6 kcal/mol
  C=C=C=CC.N=CO   activation energy 56.5 ± 0.6 kcal/mol, ΔE 22.9 ± 0.6 kcal/mol
  C=C(C#CC)C=N.O   activation energy 57.4 ± 0.6 kcal/mol, ΔE 10.0 ± 0.6 kcal/mol
  C=C=C=C(C)C(N)O   activation energy 73.6 ± 0.6 kcal/mol, ΔE 9.8 ± 0.6 kcal/mol
  CC1=C=C(C)C(O)N1   activation energy 93.2 ± 0.6 kcal/mol, ΔE 19.6 ± 0.6 kcal/mol